Isomers by computed energy, kcal/mol (gas phase, no zero-point energy; best shapes found; from a machine-learned potential)

isomer,energy
CO/C(F)=C(\CN)C(N)=O,0.0
CO/C(F)=C(\CN)C(=N)O,13.5 ± 0.7
NC/C(=C(/N)O)C1(F)CO1,25.3 ± 0.7

isomer,energy
CC/C(=N/C(Br)=N\O)[SiH2]C,0.0
CCC(/N=C(/Br)N=O)[SiH2]C,16.5 ± 2.1
CCC(/N=C(/Br)NO)=[SiH]\C,27.2 ± 0.7

isomer,energy
C=C[C@@]1(O)OC[C@@H](Cl)C1=O,0.0
C=CC(=O)C(=O)C(Cl)CO,0.7 ± 0.7
C=C[C@@]12OC[C@@H](Cl)[C@]1(O)O2,13.7 ± 0.7

isomer,energy
C=C1NPOC1CC,0.0
C=C(NP)C(=O)CC,10.9 ± 0.6
CCC(=O)/C(C)=N\P,17.6 ± 0.6
CC/C([O-])=C(\C)[NH+]=P,18.1 ± 0.6
CC/C([O-])=C(/C)[NH+]=P,21.8 ± 0.6
CCC1(O)C/C1=N\P,51.1 ± 0.6

isomer,energy
N=NC(=O)C(F)=C=S,0.0
N=NC1=C(F)C(=S)O1,22.5 ± 0.6
N=[N+]=C=C(F)C([O-])=S,39.9 ± 2.1

isomer,energy
CO/C=N/C(=O)SC(C)CN,0.0
COCN1NCC(C)SC1=O,17.4 ± 0.8
COC/N=C(\O)SC(C)C=N,18.5 ± 0.8
COCN(C=O)NCC(C)=S,37.0 ± 0.8

isomer,energy
C=C[SiH](C)O,0.0
C[SiH](C)C=O,30.4 ± 0.4
C[Si@@H]1C[C@@H]1O,55.6 ± 0.3

isomer,energy
CC1CCC(C)(C)N=C1CO,0.0
C=C(C)CCC(C)C(=N)CO,20.9 ± 0.8
C=C(C)/N=C(/CO)C(C)CC,22.1 ± 0.8

isomer,energy
CCC(/C=N/PC)SC,0.0
CP/N=C/CCCSC,1.7 ± 0.6
CPN[C@@H]1CC[C@@H]1SC,6.4 ± 0.6

isomer,energy
CC/C=C/C(=O)O,0.0
C/C=C/C=C(O)O,22.8 ± 0.3
OC(O)=CC1CC1,33.2 ± 0.3
CCC1C=C(O)O1,40.3 ± 0.3